COC(=O)/C=C/CCO with 11 partners: lowest computed barriers found (gas phase, no zero-point energy; relative to separate molecules; closed-shell steps only; from a machine-learned potential)

barrier and reaction energy in kJ/mol
ozone → COC(=O)[C@H]1OOO[C@@H]1CCO   17 ± 2   -224 ± 2
pyrrole → COC(=O)[C@H]1[C@H](CCO)[C@H]2C=C[C@@H]1N2   97 ± 4   -14 ± 4
hydrogen fluoride → CO/C(O)=C/C(F)CCO   110 ± 3   44 ± 3
formic acid → COC(=O)CC(CCO)OC=O   127 ± 2   -65 ± 2
methylamine → CNC(CCO)CC(=O)OC   163 ± 3   -76 ± 3
hydroxylamine → COC(=O)CC(CCO)NO   167 ± 3   -87 ± 3
furan → COC(=O)[C@H](/C=C\CO)[C@@H]1C=COC1   171 ± 2   -13 ± 2
ammonia → COC(=O)CC(N)CCO   176 ± 3   -58 ± 3
methanethiol → COC(=O)CC(CCO)SC   195 ± 3   -93 ± 3
phosphine → COC(O)(P)/C=C/CCO   225 ± 3   33 ± 3
imidazole → COC(=O)C(CCCO)n1ccnc1   307 ± 5   -70 ± 4